Calculated reactions, lowest barriers found (electronic energies, gas phase; closed-shell steps only)

Reactions of C=C(N)C1=NC1

| product | reaction energy (kJ/mol) | barrier (kJ/mol) | kind |
|---|---|---|---|
| C=C([NH-])C1=[NH+]C1 | 234 ± 9 | 257 ± 2 | [1,4] hydrogen shift |
| C=C([NH-])C#[N+]C | 130 ± 2 | 268 ± 2 |  |
| C=C(N)C1=CN1 | 143 ± 2 | 268 ± 2 | [1,3] hydrogen shift |
| C/C(N)=C1C=N\1 | 73 ± 2 | 341 ± 2 | [1,5] hydrogen shift |